Computed reactions, easiest found (gas phase, electronic energies; reactants and products apart; closed-shell steps only; from a machine-learned potential)

Start: C[C@H]1CP[C@](C=O)(CP)C1

| product | barrier (kcal/mol) | reaction energy (kcal/mol) | kind |
|---|---|---|---|
| CC(C=P)C/C(=C\O)CP | 53.3 ± 0.7 | 27.9 ± 0.7 |  |
| C[C@H]1CP[C@]2(CP[C@H]2O)C1 | 57.5 ± 2.1 | 5.6 ± 0.7 |  |
| C=O.CC1CP/C(=C\P)C1 | 75.2 ± 0.7 | 28.5 ± 0.7 | loss of formaldehyde |
| C[C@H]1CP2OC[C@@]2(CP)C1 | 84.0 ± 0.7 | -1.8 ± 0.7 |  |


Start: CNCC(C)(C)C=N

| product | barrier (kcal/mol) | reaction energy (kcal/mol) | kind |
|---|---|---|---|
| C=NC.CC(C)=CN | 42.9 ± 0.6 | 20.8 ± 0.6 |  |
| C=NC.CC(C)C=N | 99.8 ± 0.6 | 19.9 ± 0.6 |  |


Start: C#CCC(C)O.C=CN1NN1

| product | barrier (kcal/mol) | reaction energy (kcal/mol) | kind |
|---|---|---|---|
| C=C/C(=C\N1NN1)CC(C)O | 58.0 ± 0.8 | -38.1 ± 0.8 |  |


Start: BC(=C)N.C[Si](O)(O)CO

| product | barrier (kcal/mol) | reaction energy (kcal/mol) | kind |
|---|---|---|---|
| CC(=[NH2+])[BH2-]C[Si](O)(O)CO | 40.4 ± 0.7 | -20.5 ± 0.7 | addition |
| B[C@H](N)CO[Si@](C)(O)CO | 49.3 ± 0.7 | -0.6 ± 0.7 | addition |
| BC(N)COC[Si](C)(O)O | 67.1 ± 0.7 | -4.8 ± 0.7 | addition |
| BC(N)CC[Si](O)(O)CO | 77.9 ± 0.7 | -8.0 ± 0.7 | addition |